Calculated reaction energies (gas phase, electronic energies; products in contact)

# C=CCC(C)([OH2+])C(C)(C)O

| product | reaction energy (kcal/mol) | kind |
|---|---|---|
| C=CCC(C)(O)C(C)(C)[OH2+] | 4.5 ± 0.4 | [1,4] hydrogen shift |

# CC(C)(O)C(C)([OH2+])F

| product | reaction energy (kcal/mol) | kind |
|---|---|---|
| CC(C)([OH2+])C(C)(O)F | -6.3 ± 0.6 | [1,4] hydrogen shift |
| CC(=[OH+])C(C)(C)O.F | -10.5 ± 0.6 | loss of hydrogen fluoride |

# CCC(C)([OH2+])C(C)(C)O

| product | reaction energy (kcal/mol) | kind |
|---|---|---|
| CCC(C)(O)C(C)(C)[OH2+] | 0.3 ± 0.4 | [1,4] hydrogen shift |
| C.CCC(=[OH+])C(C)(C)O | 3.4 ± 0.4 | loss of methane |

# CC(C)(O)C(C)([OH2+])CC#N

| product | reaction energy (kcal/mol) | kind |
|---|---|---|
| CC(C)([OH2+])C(C)(O)CC#N | -1.1 ± 0.7 | [1,4] hydrogen shift |
| CC(C)(O)C(C)(O)CC#[NH+] | -3.7 ± 0.7 | [1,5] hydrogen shift |

# CC(C)(O)[C@](C)([OH2+])[C@H]1CO1

| product | reaction energy (kcal/mol) | kind |
|---|---|---|
| CC(C)(O)[C@](C)(O)[C@H]1C[OH+]1 | -0.6 ± 0.4 | [1,4] hydrogen shift |
| CC(C)([OH2+])[C@](C)(O)[C@H]1CO1 | 0.3 ± 0.4 |  |

# CC(C)(O)C(C)([OH2+])c1ccncc1

| product | reaction energy (kcal/mol) | kind |
|---|---|---|
| CC(C)([OH2+])C(C)(O)c1ccncc1 | -1.6 ± 0.9 | [1,4] hydrogen shift |